Isomers by computed energy, kcal/mol (gas phase, no zero-point energy; best shapes found)

| isomer | energy |
|---|---|
| O=C(Cl)ONCSCl | 0.0 |
| ClC1(Cl)ONCSO1 | 26.8 ± 0.6 |
| C=NOC(Cl)(Cl)OS | 36.8 ± 0.6 |

| isomer | energy |
|---|---|
| C#CC1=C(C)CCN1 | 0.0 |
| C#C[C@]12C[C@H]1CCN2 | 15.2 ± 0.6 |
| C#C[C-]1[NH2+]CC=C1C | 42.9 ± 0.6 |

| isomer | energy |
|---|---|
| CC1=C(O)[C@H](C)[C@@H](C)S1 | 0.0 |
| C=CC(C)/C(O)=C(\C)S | 19.0 ± 0.7 |
| CC(=S)C1(O)[C@H](C)[C@H]1C | 24.7 ± 0.7 |
| C=C(S)C1(O)[C@H](C)[C@H]1C | 29.2 ± 0.7 |

| isomer | energy |
|---|---|
| CC1=C(C(=S)CF)OCCO1 | 0.0 |
| CC1=C(/C(S)=C\F)OCCO1 | 3.5 ± 0.8 |
| C=C1OCCO/C1=C(/S)CF | 9.8 ± 0.8 |
| C=COC(C)C(=O)C(=S)CF | 9.9 ± 0.8 |

| isomer | energy |
|---|---|
| C1=N[C@H]2[C@@H]3S[Si@H]2[SiH2][C@H]13 | 0.0 |
| S=C1[C@H]2CN=C[Si@@H]1[SiH2]2 | 34.4 ± 0.6 |
| [SiH3]C1C=NC=[SiH]C1=S | 48.1 ± 0.6 |

| isomer | energy |
|---|---|
| CCNC(=O)F | 0.0 |
| CC(N)C(=O)F | 10.1 ± 0.4 |
| C=CC(N)(O)F | 23.2 ± 0.4 |
| C[C@H]1N[C@@]1(O)F | 39.9 ± 0.4 |
| C[CH-]/[NH+]=C(\O)F | 72.7 ± 0.4 |

| isomer | energy |
|---|---|
| CC1(N)CC=CCO1 | 0.0 |
| C=CCCOC(C)=N | 8.2 ± 0.6 |
| C[C@]12C[C@H](CCO1)N2 | 13.6 ± 0.6 |
| CC1=NC(CCO)C1 | 16.1 ± 0.6 |
| C=C[C@H]1C[C@@](C)(O)N1 | 17.1 ± 0.6 |
| C=C(C)OCCC=N | 17.4 ± 0.6 |
| C=C1CC(CCO)N1 | 24.6 ± 0.6 |
| CC1=CC(CCO)N1 | 28.8 ± 0.6 |

| isomer | energy |
|---|---|
| CCC(CO)C(=O)NN | 0.0 |
| CCC(CO)/C(O)=N\N | 12.7 ± 0.6 |
| CC/C(CO)=C(/O)NN | 25.6 ± 0.6 |
| CC[C@H]1CO[C@]1(O)NN | 26.1 ± 0.6 |

| isomer | energy |
|---|---|
| CC#C/N=C/N(C)C | 0.0 |
| C=C=C=NCN(C)C | 21.5 ± 0.6 |
| C=C[C]/N=C\N(C)C | 25.3 ± 0.6 |

| isomer | energy |
|---|---|
| C=C1C=C(F)C=C1N=O | 0.0 |
| O=NC12C=C(F)C=C1C2 | 44.0 ± 2.1 |
| O=NC12C=C1C=C(F)C2 | 51.7 ± 2.1 |
| O=NC1C(F)=CC2=C1C2 | 67.6 ± 2.1 |